Lowest calculated barriers found (gas phase, electronic energies; products apart; closed-shell steps only)

**FC(S)(S)C1(F)CC1**

| product | barrier (kcal/mol) | reaction energy (kcal/mol) | kind |
|---|---|---|---|
| F.FC1(C(=S)S)CC1 | 37.6 ± 0.6 | -0.9 ± 0.6 | loss of hydrogen fluoride |
| FC(=S)C1(F)CC1.S | 43.6 ± 0.6 | +10.5 ± 0.6 | loss of hydrogen sulfide |
| CC[C@]1(F)S[C@@]1(F)S | 53.5 ± 0.6 | -10.9 ± 0.6 |  |
| F.FC(S)(S)C1=CC1 | 79.0 ± 0.6 | +38.8 ± 0.6 | loss of hydrogen fluoride |

---

**C[C@H]1[C@H](C#CCBr)CC1(C)C**

| product | barrier (kcal/mol) | reaction energy (kcal/mol) | kind |
|---|---|---|---|
| C=CC(C)(C)CC=C=CCBr | 61.2 ± 0.8 | +0.3 ± 0.8 |  |
| C/C=C/C#CCBr.C=C(C)C | 68.5 ± 2.1 | +19.9 ± 0.8 | retro-[2+2] cycloaddition |
| CC(C)=C(C)C(C)C#CCBr | 82.9 ± 2.1 | -0.1 ± 0.8 |  |